Computed reactions, easiest found (electronic energies, gas phase; reactants and products apart; closed-shell steps only)

Start: C[C@@H]1CCCC2=N[C@H]21
  C[C@@H]1CCC[C@H]1C#N   activation energy 46.1 ± 2.1 kcal/mol, energy change -43.9 ± 0.6 kcal/mol
  C[C@]12C=N[C@H]1CCC2   activation energy 83.5 ± 0.6 kcal/mol, energy change -17.4 ± 0.6 kcal/mol
  C/C=C\CCC1C=N1   activation energy 89.1 ± 0.6 kcal/mol, energy change 18.1 ± 0.6 kcal/mol
Start: C=C1CCCC1C(=O)Br
  BrCC1=CCCC1.[C-]#[O+]   activation energy 44.6 ± 0.8 kcal/mol, energy change 8.4 ± 0.6 kcal/mol
  C=C1CCCC1(Br)C=O   activation energy 63.7 ± 0.6 kcal/mol, energy change 8.9 ± 0.6 kcal/mol
  C=CCC(=C)/C=C(\O)Br   activation energy 71.7 ± 0.6 kcal/mol, energy change 33.5 ± 0.6 kcal/mol
  C=C1CCC/C1=C(/O)Br   activation energy 75.4 ± 0.6 kcal/mol, energy change 15.2 ± 0.6 kcal/mol
  Br[C@@H]1OCC2=CCC[C@H]21   activation energy 79.4 ± 2.1 kcal/mol, energy change 14.3 ± 0.6 kcal/mol
  C=CC/C(C)=C/C(=O)Br   activation energy 84.8 ± 2.1 kcal/mol, energy change 14.2 ± 0.6 kcal/mol
Start: CC(C)(N)C(O)C(=N)S
  CC(C)(N)C(O)C(N)=S   activation energy 29.1 ± 0.6 kcal/mol, energy change -16.4 ± 0.6 kcal/mol
  CC(C)(N)[C@@H]1O[C@@]1(N)S   activation energy 40.8 ± 0.6 kcal/mol, energy change 15.8 ± 0.6 kcal/mol
  CC1(C)NC(=N)C1O.S   activation energy 51.9 ± 0.6 kcal/mol, energy change 20.5 ± 0.6 kcal/mol
  CC(C)(N)C(O)C#N.S   activation energy 54.1 ± 0.6 kcal/mol, energy change 6.2 ± 0.6 kcal/mol
  C=C(C)N.N/C(S)=C/O   activation energy 56.9 ± 0.6 kcal/mol, energy change 27.3 ± 0.6 kcal/mol
  CC(C)(N)/C(O)=C(\N)S   activation energy 68.2 ± 0.7 kcal/mol, energy change 3.6 ± 0.6 kcal/mol
Start: BOC1(C)CN1.C=C(N)CN
  CC1(O[BH2-]CC(=[NH2+])CN)CN1   activation energy 5.2 ± 0.8 kcal/mol, energy change -4.1 ± 0.8 kcal/mol
  BOC(C)(N)CCC(=N)CN   activation energy 58.2 ± 0.8 kcal/mol, energy change -38.1 ± 0.8 kcal/mol
Start: CC1=C(S)CCO/C1=C\N
  CC1=C(CN)OCCC1=S   activation energy 70.8 ± 0.7 kcal/mol, energy change -1.9 ± 0.7 kcal/mol
  CC1=C(CN)OCC=C1S   activation energy 71.2 ± 0.8 kcal/mol, energy change 8.4 ± 0.7 kcal/mol
  CC/C(S)=C(/C)C(=O)C=N   activation energy 77.2 ± 2.1 kcal/mol, energy change 5.2 ± 0.7 kcal/mol
  CC1=C(C=N)OCCC1S   activation energy 81.8 ± 0.7 kcal/mol, energy change 3.2 ± 0.7 kcal/mol
Start: NO/C(=C\S)CN=C=NO
  NO/C(=C\S)C/N=C/N=O   activation energy 71.9 ± 2.1 kcal/mol, energy change 6.0 ± 0.7 kcal/mol
  [NH-]OC(C=[SH+])CN=C=NO   activation energy 74.6 ± 2.1 kcal/mol, energy change 48.9 ± 2.1 kcal/mol
Start: CC[C@@H](C)[C@](C)(S)C1=CC1
  CC(S)=C1C=C1.CCCC   activation energy 72.3 ± 2.1 kcal/mol, energy change 26.9 ± 0.7 kcal/mol
  CC(=S)C1=CC1.CCCC   activation energy 75.5 ± 0.7 kcal/mol, energy change 17.2 ± 0.7 kcal/mol
Start: C[C@@H]1CC[C@@](C)(O)[C@](C)(O)O1
  CC(=O)[C@](C)(O)CC[C@@H](C)O   activation energy 44.0 ± 0.5 kcal/mol, energy change 4.0 ± 0.4 kcal/mol
Start: CCC/C=C/N.O=C1C=C1
  CCC[C@@H](C=N)[C@H]1CC1=O   activation energy 13.6 ± 0.7 kcal/mol, energy change -30.0 ± 0.7 kcal/mol
  CCC[C@@H]1OC2=C[C@H]2[C@H]1N   activation energy 33.5 ± 0.7 kcal/mol, energy change 8.6 ± 0.7 kcal/mol
Start: CCCSC(Cl)=C=C(C)C
  C=C(C)C#CSCCC.Cl   activation energy 38.5 ± 0.7 kcal/mol, energy change 15.6 ± 0.7 kcal/mol
  C=CC.CC(C)=CC(=S)Cl   activation energy 39.2 ± 0.7 kcal/mol, energy change 5.0 ± 0.7 kcal/mol
  CC(C)C#CCl.CCC=S   activation energy 50.4 ± 0.7 kcal/mol, energy change 30.9 ± 0.7 kcal/mol
  C=C(C)C#CCl.CCCS   activation energy 62.9 ± 0.7 kcal/mol, energy change 30.7 ± 0.7 kcal/mol
  CCCC(C(=S)Cl)=C(C)C   activation energy 71.2 ± 0.7 kcal/mol, energy change -16.4 ± 0.7 kcal/mol
  C=CC.CC(C)=C=C(S)Cl   activation energy 75.4 ± 0.7 kcal/mol, energy change 25.6 ± 0.7 kcal/mol
Start: C=CC1(N)CCON/C1=C/C
  C=CC(N)(CC=O)C(=N)CC   activation energy 37.5 ± 0.8 kcal/mol, energy change -40.2 ± 0.8 kcal/mol
Start: CC#C[C@@H]1O[C@H]1N
  CC#CC(O)C=N   activation energy 35.8 ± 0.5 kcal/mol, energy change -11.0 ± 0.5 kcal/mol
  CC#CCC(N)=O   activation energy 52.9 ± 2.1 kcal/mol, energy change -41.3 ± 0.5 kcal/mol